Computed activation energies (gas phase, no zero-point energy; relative to separate molecules; closed-shell steps only)

Start: C=CN(C)C.Fc1ccccn1
- CN(C)[C@H]1C[C@]2(F)C=C[C@H]1C=N2: barrier 28.5 ± 0.9 kcal/mol
- CN(C)[C@H]1C[C@H]2C=C[C@@H]1C(F)=N2: barrier 29.8 ± 0.9 kcal/mol
- CN(C)[C@H]1C[C@H]2C=C[C@@H]1N=C2F: barrier 36.1 ± 0.9 kcal/mol
- CN(C)[C@H]1C[C@H]2C=C[C@]1(F)N=C2: barrier 36.4 ± 0.9 kcal/mol
- CN(C)/C=C/C1C=CCC(F)=N1: barrier 47.1 ± 0.9 kcal/mol
- CN(C)/C=C/[C@H]1C=C[C@H](F)N=C1: barrier 54.9 ± 0.9 kcal/mol

Start: Nc1ccccn1.c1c[nH]cn1
- NC1=N[C@H]2C=C[C@@H]1[C@@H]1NC=N[C@@H]12: barrier 37.5 ± 0.8 kcal/mol
- NC1=NC=C[C@H]([C@@H]2C=NC=N2)C1: barrier 51.1 ± 0.9 kcal/mol
- NC1=NC(c2ncc[nH]2)C=CC1: barrier 52.9 ± 0.8 kcal/mol
- N[C@H]1C=C[C@H](c2ncc[nH]2)C=N1: barrier 62.1 ± 0.9 kcal/mol

Start: C[BH-](C)[NH2+]CC(=O)O
- CB(C)NCC(O)O: barrier 37.7 ± 0.6 kcal/mol
- CB(C)NCC(=O)O.[H][H]: barrier 40.1 ± 0.6 kcal/mol
- CBNCC(C)(O)O: barrier 57.4 ± 0.6 kcal/mol
- CB[NH2+]CC(C)([O-])O: barrier 60.0 ± 0.6 kcal/mol
- C[BH-](C)[NH2+]C=C(O)O: barrier 76.7 ± 0.6 kcal/mol
- C[NH2+][BH-](C)C.O=C=O: barrier 78.3 ± 0.6 kcal/mol
- CB(C)N.CC(=O)O: barrier 85.9 ± 0.7 kcal/mol
- C[BH-]1CC(O)(O)C[NH2+]1: barrier 93.1 ± 2.1 kcal/mol

Start: BO.CP(C)c1ccccn1
- CP(C)[C@H]1C=C[C@H](BO)C=N1: barrier 38.2 ± 0.8 kcal/mol
- CP(C)C1=NCC=CC1BO: barrier 38.8 ± 0.8 kcal/mol
- CP(C)C1=NC(BO)C=CC1: barrier 42.5 ± 0.8 kcal/mol
- CP(C)C1(BO)C=CCC=N1: barrier 42.8 ± 0.8 kcal/mol
- CP(C)C1=CC(BO)C=CN1: barrier 57.5 ± 0.8 kcal/mol
- BOC1C=C(P(C)C)N=CC1: barrier 64.2 ± 0.8 kcal/mol

Start: FCc1ccccn1.c1ccoc1
- FCC1=N[C@H]2C=C[C@@H]1[C@@H]1C=CO[C@@H]12: barrier 35.4 ± 0.9 kcal/mol
- FC[C@]12C=C[C@H](C=N1)[C@@H]1C=CO[C@@H]12: barrier 36.2 ± 0.9 kcal/mol
- FC[C@]12C=C[C@H](C=N1)[C@H]1OC=C[C@H]12: barrier 36.2 ± 0.9 kcal/mol
- FCC1=N[C@H]2C=C[C@@H]1[C@H]1C=CO[C@H]12: barrier 36.6 ± 0.9 kcal/mol
- FCC1(c2ccco2)C=CCC=N1: barrier 52.1 ± 1.0 kcal/mol
- FCC1(c2ccoc2)C=CCC=N1: barrier 56.6 ± 1.0 kcal/mol
- FCc1ncccc1C1C=CCO1: barrier 58.7 ± 0.9 kcal/mol
- FC[C@H]1C=C[C@H](c2ccoc2)C=N1: barrier 62.1 ± 1.0 kcal/mol
- F[C@H](c1ccccn1)[C@H]1C=CCO1: barrier 63.7 ± 0.9 kcal/mol

Start: FC(F)(F)Oc1ccccn1.c1c[nH]cn1
- FC(F)(F)OC1=N[C@H]2C=C[C@@H]1[C@@H]1N=CN[C@@H]12: barrier 36.5 ± 1.1 kcal/mol
- FC(F)(F)OC1=N[C@H]2C=C[C@@H]1[C@H]1NC=N[C@H]12: barrier 38.0 ± 1.1 kcal/mol
- FC(F)(F)O[C@]12C=C[C@H](C=N1)[C@@H]1NC=N[C@@H]12: barrier 43.1 ± 1.1 kcal/mol
- FC(F)(F)OC1=NC(c2c[nH]cn2)C=CC1: barrier 57.6 ± 1.1 kcal/mol

Start: C#CC1C=C1.C=NC1CC1=C
- C=N[C@H]1C[C@@H]1CC=C=C1C=C1: barrier 31.9 ± 0.8 kcal/mol
- C=N[C@H]1C[C@H]1CC=C=C1C=C1: barrier 32.2 ± 0.8 kcal/mol
- C=NC1C=C1CC(=C)C1C=C1: barrier 39.6 ± 0.8 kcal/mol

Start: C=C=C(F)NCS
- C=C/C(F)=[NH+]\C[S-]: barrier 18.0 ± 0.5 kcal/mol
- C=CC(=N)F.C=S: barrier 26.9 ± 0.5 kcal/mol
- C=C=C(F)[NH2+]C[S-]: barrier 39.5 ± 0.5 kcal/mol
- C=C=C(F)N=C.S: barrier 50.3 ± 0.5 kcal/mol
- C=C=C=NCS.F: barrier 53.9 ± 0.6 kcal/mol

Start: CC(=S)C(=N)S.COC(O)SC
- CO[C@H](OS[C@H](C)C(=N)S)SC: barrier 61.4 ± 0.8 kcal/mol

Start: CCC/C(=C\CO)CC
- C=C/C(=C/CC)CC.O: barrier 67.0 ± 0.4 kcal/mol

Start: O[C@H]1C[C@]1(S)CCl
- CC(O)C(=S)CCl: barrier 56.9 ± 0.5 kcal/mol
- OCCC(=S)CCl: barrier 59.7 ± 0.5 kcal/mol

Start: BO.FC(F)(F)c1ccccn1
- OBN1CC=CC=C1C(F)(F)F: barrier 34.3 ± 0.8 kcal/mol
- OBC1C=CCN=C1C(F)(F)F: barrier 39.6 ± 0.8 kcal/mol
- OBC1C=CCC(C(F)(F)F)=N1: barrier 43.5 ± 0.8 kcal/mol
- OBN1C=CCC=C1C(F)(F)F: barrier 43.9 ± 0.8 kcal/mol
- BOC1(C(F)(F)F)CC=CC=N1: barrier 67.2 ± 0.8 kcal/mol